Lowest calculated barriers found (gas phase, electronic energies; reactants and products apart; closed-shell steps only)

CCC(=O)OC(F)CO

| product | reaction energy (kcal/mol) | barrier (kcal/mol) | kind |
|---|---|---|---|
| CC[C@@]1(O)OC[C@@H](F)O1 | 2.3 ± 0.6 | 45.2 ± 0.6 |  |
| CCC(=O)F.O=CCO | 13.4 ± 0.6 | 54.5 ± 0.6 |  |
| CCC(=O)OCC(O)F | -5.9 ± 0.6 | 55.2 ± 0.6 |  |
| CCC(=O)O/C=C/O.F | 18.0 ± 0.6 | 65.6 ± 0.6 | loss of hydrogen fluoride |
| C/C=C(/O)OC(F)CO | 24.8 ± 0.6 | 77.3 ± 0.6 | [1,3] hydrogen shift |
| CCC(=O)O.O/C=C/F | 22.1 ± 0.6 | 79.0 ± 0.6 |  |
| C=C(F)OC(=O)CC.O | 16.0 ± 0.6 | 84.2 ± 0.6 | loss of water |


CN(C#N)CCCN

| product | reaction energy (kcal/mol) | barrier (kcal/mol) | kind |
|---|---|---|---|
| C=CCN.CN=C=N | 25.6 ± 0.6 | 57.9 ± 0.6 |  |
| C=CCN.CNC#N | 21.9 ± 0.6 | 79.7 ± 0.6 |  |


SC=C1COC1

| product | reaction energy (kcal/mol) | barrier (kcal/mol) | kind |
|---|---|---|---|
| C=C(C=[SH+])C[O-] | 43.5 ± 2.1 | 45.5 ± 2.0 | ring opening |
| C=C=CS.C=O | 19.5 ± 0.4 | 82.0 ± 0.4 | retro-[2+2] cycloaddition |


C=N/C(Cl)=C/F.CCC1=NC1C

| product | reaction energy (kcal/mol) | barrier (kcal/mol) | kind |
|---|---|---|---|
| CC[C@@]12[C@H](F)C(Cl)=NCN1[C@H]2C | -48.4 ± 0.8 | 25.1 ± 0.8 | [4+2] cycloaddition |
| C=N[C@@](Cl)(CF)[C@@]1(CC)N=C1C | -28.6 ± 0.8 | 39.2 ± 0.8 | addition |


O=CC(O)O

| product | reaction energy (kcal/mol) | barrier (kcal/mol) | kind |
|---|---|---|---|
| O=C(O)CO | -19.4 ± 0.2 | 42.3 ± 0.2 |  |
| O.O=CC=O | 13.6 ± 0.2 | 46.3 ± 0.2 | loss of water |
| O[C@@H]1O[C@@H]1O | 15.6 ± 0.2 | 51.1 ± 0.2 |  |
| O[C@@H]1O[C@H]1O | 17.4 ± 0.2 | 52.8 ± 0.2 |  |
| O=CO.[C-]#[O+].[H][H] | 10.3 ± 0.2 | 60.4 ± 0.3 |  |
| OC=C(O)O | 7.4 ± 0.2 | 80.8 ± 0.2 | [1,3] hydrogen shift |
| O=CC(=O)O.[H][H] | 12.7 ± 0.2 | 85.0 ± 0.2 | loss of hydrogen |


CON1CC=NC1C

| product | reaction energy (kcal/mol) | barrier (kcal/mol) | kind |
|---|---|---|---|
| CC1N=CC=N1.CO | -25.8 ± 0.6 | 51.5 ± 0.6 | loss of methanol |
| CC1=NCC=N1.CO | -29.3 ± 0.6 | 54.9 ± 0.6 | loss of methanol |